Computed reactant, transition state and product (gas phase, no zero-point energy; from a machine-learned potential, ±0.5 kcal/mol)

CSC1CC=C1Cl → C=C/C(Cl)=C/SC (ring opening)

Reactant (Å):
C 2.07 0.31 -1.14
S 1.33 -0.93 -0.06
C -0.02 0.08 0.57
C -1.27 0.28 -0.37
C -2.06 -0.49 0.67
C -0.99 -0.67 1.45
Cl -0.72 -1.44 2.94
H 2.91 -0.17 -1.64
H 1.36 0.65 -1.89
H 2.44 1.16 -0.57
H 0.37 1.00 1.00
H -1.16 -0.22 -1.33
H -1.56 1.32 -0.51
H -3.10 -0.77 0.75

Transition state (Å), 29.5 kcal/mol above it:
C 2.49 0.49 -0.64
S 1.49 -0.91 -0.12
C 0.02 -0.09 0.31
C -1.88 0.08 -0.68
C -2.18 -0.33 0.65
C -0.96 -0.68 1.16
Cl -0.61 -1.73 2.49
H 3.44 0.09 -0.98
H 2.01 1.01 -1.46
H 2.66 1.17 0.19
H 0.07 0.99 0.28
H -1.47 -0.65 -1.36
H -2.37 0.93 -1.15
H -3.12 -0.25 1.17

Product (Å), at -8.3 kcal/mol:
C 2.86 0.28 -0.36
S 1.82 -1.01 0.36
C 0.27 -0.25 0.16
C -2.60 0.43 -0.63
C -2.18 -0.07 0.54
C -0.86 -0.67 0.74
Cl -0.81 -2.01 1.84
H 3.88 -0.08 -0.31
H 2.60 0.46 -1.40
H 2.78 1.20 0.22
H 0.23 0.62 -0.49
H -2.00 0.37 -1.52
H -3.57 0.90 -0.70
H -2.82 -0.05 1.41

Bond lengths, start to saddle to product (Å; atoms in order): C3–C4 1.57, 2.15, 3.06